Calculated barriers (gas phase, electronic energies; closed-shell steps only)

product, barrier (kcal/mol)

CN1C(ON)C12CC2
CN(C=O)C1(N)CC1	47.1 ± 2.1
C=NC1(CON)CC1	50.6 ± 0.6
C=NC(ON)C1CC1	60.9 ± 2.1
C/N=C/C1(ON)CC1	67.1 ± 2.1
CN1C(NO)C12CC2	75.4 ± 0.6
CN1C(=O)C12CC2.N	82.2 ± 0.6  (loss of ammonia)
CC/C([C]ON)=N\C	83.2 ± 2.1